Calculated reactions (gas phase, electronic energies; products apart; closed-shell steps only; ±0.6 kcal/mol)

FCC[C@H]1OC[O:3][C@@H:2]1[NH2:1]>>FCCC(OC[OH:3])[CH:2]=[NH:1]
broken N1–H4, C2–O3; formed O3–H4
ΔE = 11 kcal/mol; activation energy 58 kcal/mol

N[C@H]1OCO[C@@H]1[CH2:1][CH2:2][F:3]>>N[C@H]1OCO[C@@H]1[CH:1]=[CH2:2].[FH:3]
broken C1–H4, C2–F3; formed F3–H4
ΔE = 14 kcal/mol; activation energy 64 kcal/mol

N[C@H]1OC[O:1][C@@H:2]1[CH2:3]CF>>NC(OC[OH:1])/[CH:2]=[CH:3]/CF
broken O1–C2, C3–H4; formed O1–H4
ΔE = 13 kcal/mol; activation energy 69 kcal/mol

N[C@H:1]1[O:2]CO[C@@H:3]1CCF>>N/[CH:1]=[C:3](\CCF)OC[OH:2]
broken C1–O2, C3–H4; formed O2–H4
ΔE = 13 kcal/mol; activation energy 69 kcal/mol

FCC[C@H:2]1OCO[C@@H]1[NH2:1]>>FCC[C-:2]1OCOC1[NH3+:1]
broken C2–H3; formed N1–H3
ΔE = 71 kcal/mol; activation energy 72 kcal/mol

FCC[C@H:3]1OCO[C@@H:2]1[NH2:1]>>FCC[CH2:3]OCO[CH:2]=[NH:1]
broken N1–H4, C2–C3; formed C3–H4
ΔE = 9 kcal/mol; activation energy 103 kcal/mol